Computed reactions and their energies (electronic energies, gas phase; products apart; closed-shell steps only; ±3 kJ/mol)

**C[C@H]1[C@H]([SiH3])C=CO[C@H]1F**
  C/C=C\F.O=C/C=C/[SiH3]   reaction energy 143 kJ/mol
  C/C(=C/F)C([SiH3])CC=O   reaction energy 50 kJ/mol
  C=C[C@H]1[SiH2]O[C@@H](F)[C@H]1C   reaction energy -128 kJ/mol
  C=C[C@@H]([SiH3])[C@H](C)C(=O)F   reaction energy -19 kJ/mol


**CC#CCOBCP(C)O**
  C=C=CC.CP(O)CB=O   reaction energy -38 kJ/mol
  C=PO.CBOCC#CC   reaction energy 113 kJ/mol
  CC1=CCOB1CP(C)O   reaction energy -191 kJ/mol
  C=PCBOCC#CC.O   reaction energy 149 kJ/mol
  CC1=P(C)(O)C2BOCC12   reaction energy -44 kJ/mol